[R]c1cc(C)n[nH]1 ([1,5] hydrogen shift): computed barriers against R (gas phase, no zero-point energy; closed-shell steps only; lowest routes found; ±0.6 kcal/mol)

R = formyl: Cc1cc(C=O)[nH]n1 → CC1=CC(C=O)N=N1

barrier, reaction energy (kcal/mol)
- H  53.8  25.8
- carbamoyl  55.5  28.7
- dihydroxyboryl  57.3  27.8
- formyl  58.1  32.6
- cyano  58.1  31.1